Loss of nitrogen, calculated barrier and reaction energy (gas phase, no zero-point energy; products apart; closed-shell steps only; from a machine-learned potential)

(barrier, reaction energy; kcal/mol)
CCC(C)=C=C(C#CO)N=N>>CCC(C)C#CC#CO.N#N  12.5 ± 0.8  -55.5 ± 0.8
CNC(C)CN=N>>CNC(C)C.N#N  69.4 ± 2.1  -54.7 ± 0.5
CCC(C)=C=C(C#CO)N=N>>CCC(C)=C=C=C=CO.N#N  12.6 ± 0.8  -59.2 ± 0.8
C=CC(CNN)(CON)N=N>>C/C=C(/CNN)CON.N#N  10.4 ± 0.8  -56.3 ± 0.8
CC/N=N\C(=O)C(C)=C=S>>CCC(=S)C(C)=C=O.N#N  45.5 ± 0.7  -61.5 ± 0.7